Isomers by computed energy, kcal/mol (gas phase, no zero-point energy; best shapes found; machine-learned potential, ±0.5 kcal/mol)

| isomer | energy |
|---|---|
| COC(F)CSC | 0.0 |
| COC(CF)SC | 9.0 |
| COCC(F)SC | 10.4 |

| isomer | energy |
|---|---|
| C[C@@H]1N[C@@]2(C)O[C@@]2(C)O1 | 0.0 |
| C/C=N/C(OC)C(C)=O | 7.5 |
| COC1=C(C)OC(C)N1 | 11.6 |
| C/C=[NH+]/C(OC)=C(/C)[O-] | 24.4 |
| C/C=[NH+]\C(OC)=C(\C)[O-] | 25.5 |

| isomer | energy |
|---|---|
| C=C(/C=C\CCl)CC | 0.0 |
| CC[C@@H]1C[C@@H]1/C=C/Cl | 6.5 |
| CC[C@@]12C[C@@H]1[C@H]2CCl | 21.8 |

| isomer | energy |
|---|---|
| NC(=O)/C=C/C=O | 0.0 |
| NC(=O)/C=C1\CO1 | 28.2 |
| NC(=O)C#CCO | 28.9 |
| NC(O)=C=CC=O | 38.5 |
| N=C(O)C#CCO | 40.0 |
| NC(O)=C=C=CO | 55.3 |
| NC(O)=C=C1CO1 | 68.1 |